Calculated barriers (gas phase, no zero-point energy; relative to separate molecules; machine-learned potential, ±0.6 kcal/mol)

C/C=C\P.OC1=C([SiH3])C1
→ C[C@H](C=P)[C@]1(O)C[C@H]1[SiH3]: Ea = 19.8 kcal/mol  (addition)
→ C[C@H](C=P)[C@@]1([SiH3])C[C@@H]1O: Ea = 22.8 kcal/mol  (addition)
→ C[C@H](CP)[C@@]1([SiH3])CC1=O: Ea = 24.2 kcal/mol  (addition)
→ CC[C@H](P)[C@@]1([SiH3])CC1=O: Ea = 29.9 kcal/mol  (addition)
→ CC(CP)OC1=C([SiH3])C1: Ea = 47.3 kcal/mol  (addition)
→ CCC(P)[SiH2]C1=C(O)C1: Ea = 50.9 kcal/mol  (addition)

O=C(CO)C(O)[SiH3]
→ O/C=C(/CO)O[SiH3]: Ea = 37.0 kcal/mol  ([1,3] shift of a group)
→ O=C(CO)C[SiH2]O: Ea = 64.8 kcal/mol
→ O/C=C(/O)C(O)[SiH3]: Ea = 72.7 kcal/mol  ([1,3] hydrogen shift)
→ C=O.O=CC(O)[SiH3]: Ea = 104.4 kcal/mol  (loss of formaldehyde)
→ O=C(O)CC(O)[SiH3]: Ea = 109.1 kcal/mol